[R]C=CC#N ([1,2] shift of a group): computed barriers against R (gas phase, electronic energies; closed-shell steps only; lowest routes found; ±1.5 kJ/mol)

R = cyano: N#C/C=C\C#N → [C-]#[N+]/C=C\C#N

| R | barrier (kJ/mol) | reaction energy (kJ/mol) |
|---|---|---|
| fluoromethyl | 246 | 95 |
| cyano | 248 | 91 |
| hydroxy | 249 | 102 |
| chloro | 250 | 96 |
| fluoro | 253 | 101 |